Loss of methane: 6 computed examples (electronic energies, gas phase; products apart; closed-shell steps only)

(barrier, reaction energy; kcal/mol)
CNC(C)(N)C(C)=N → C.CNC(C)(N)C#N: 102.1 ± 0.6, 6.9 ± 0.6
C/C=C(/N)C(C)(C)F → C.C=C/C(N)=C(/C)F: 86.4 ± 0.6, 20.4 ± 0.6
CCPC(C)(C)C → C.C=PC(C)(C)C: 89.2 ± 2.1, 20.9 ± 0.5
C[C@H]1N=CC[C@]1(C)CO → C.CC1(CO)C=CN=C1: 80.2 ± 0.6, 20.6 ± 0.6
CC1(F)NCC/C1=C(\F)S → C.FC(=S)C1=C(F)NCC1: 65.1 ± 0.7, 10.2 ± 0.7
CC(=C=C(F)Cl)C(C)O → C.CC(=C=C(F)Cl)C=O: 92.5 ± 0.6, 10.3 ± 0.6